Calculated reactions (electronic energies, gas phase; relative to separate molecules; closed-shell steps only; from a machine-learned potential)

reaction, barrier (kJ/mol)
CC#CC(C)C(C)(C)CC=O>>CC1=C=C(C)C(C)(C)CCO1  229 ± 2
CC#CC(C)C(C)(C)CC=O>>CC(C)=CC=O.CC=C=CC  242 ± 2
CC#CC(C)C(C)(C)CC=O>>C=C(C)C(C)C#CC.C=CO  248 ± 2
CC#CC(C)C(C)(C)CC=O>>CC1=C2[C@H](CC(C)(C)[C@@H]2C)O1  263 ± 2
CC#CC(C)C(C)(C)CC=O>>CC#CC(C)C(C)(C)/C=C\O  307 ± 2
CC(C)=C1SCCC1(C)N>>C.C=C(C)C1=C(N)CCS1  336 ± 3
CC(C)=C1SCCC1(C)N>>C=CC(C)(N)C(=S)C(C)C  349 ± 3
CC(C)=C1SCCC1(C)N>>CCSC(C(C)=N)=C(C)C  413 ± 3
C=NCC(C)(C)C(=C)O>>CC1(C)CNCCC1=O  119 ± 3
C=NCC(C)(C)C(=C)O>>C=NCCC(O)=C(C)C  122 ± 3
C=NCC(C)(C)C(=C)O>>C=NCC(C)(C)C(C)=O  238 ± 3
C=NCC(C)(C)C(=C)O>>C#CC(C)(C)CN=C.O  325 ± 3
C=NCC(C)(C)C(=C)O>>C=C=O.C=NCC(C)C  405 ± 3
CNOC[C@]1(C)NC[C@H]1C>>CC1=NCC1C.CNOC  433 ± 3
C=CC=C=CN>>N/C=C1/C=CC1  160 ± 2
C=CC=C=CN>>C/C=C\C#CN  188 ± 2
C=CC=C=CN>>C=C/C=C\[C]N  229 ± 2
COC(C)(S)/C(=C\[SiH3])CO>>CC(=S)/C(=C\[SiH3])CO.CO  166 ± 3
COC(C)(S)/C(=C\[SiH3])CO>>CO[C@]1(C)S[C@]1(CO)C[SiH3]  192 ± 3
COC(C)(S)/C(=C\[SiH3])CO>>C.CC1(S)O[SiH2]C=C1CO  306 ± 3
CC1=CC(=O)C(C)CC1>>C=C(C)C=C=O.C=CC  327 ± 2
CC1=CC(=O)C(C)CC1>>CC1=CCC(C)C(O)=C1  365 ± 2
CC1=CC(=O)C(C)CC1>>C/C=C/C/C(C)=C\C=O  369 ± 2
CC1=CC(=O)C(C)CC1>>C[C@H]1CC[C@@]2(C)C(=O)[C@@H]12  378 ± 9
CC1=CC(=O)C(C)CC1>>C/C=C\C/C(C)=C\C=O  384 ± 2
CC1=CC(=O)C(C)CC1>>C=C/C(C)=C\C(O)=C/C  384 ± 2
CC1=CC(=O)C(C)CC1>>C[C@]12CC[C@H](C1)C(=O)C2  431 ± 2
CC1=CC(=O)C(C)CC1>>CCC/C=C(/C)C=C=O  456 ± 2
CCBO>>BO.C=C  205 ± 1
CCBO>>B=O.CC  264 ± 1
CCBO>>[OH2+][BH-]1CC1  315 ± 1
CCBO>>B=O.C=C.[H][H]  332 ± 1
CO[C@H]1C=C[C@H](C)O1>>C=O.CC1CC=CO1  217 ± 1
CO[C@H]1C=C[C@H](C)O1>>CO.Cc1ccco1  263 ± 1
CO[C@H]1C=C[C@H](C)O1>>C=C/C=C\C(O)OC  287 ± 1
CO[C@H]1C=C[C@H](C)O1>>C/C=C\CC(=O)OC  297 ± 2
CO[C@H]1C=C[C@H](C)O1>>C.COc1ccco1  324 ± 1
O=C1NN=C1F>>N=NC(F)=C=O  112 ± 2
O=C1NN=C1F>>OC1=NN=C1F  318 ± 2
CCC(N)C#CN(C)N>>CCC(N)/C=[C-]/[N+](C)=N  244 ± 3
CCC(N)C#CN(C)N>>C=C.CN(N)C=C=CN  247 ± 3
CCC(N)C#CN(C)N>>C/C=C/C#CN(C)N.N  320 ± 3
CCC(N)C#CN(C)N>>C#CN(C)N.CCC=N  325 ± 3
CCC(N)C#CN(C)N>>CCC1N/C1=C/N(C)N  353 ± 9
C=C(Cl)C(=O)S.CCOP(C)C>>CCOP(C)CC/C(Cl)=C(\O)S  226 ± 4
C=C(Cl)C(=O)S.CCOP(C)C>>CP(C)OCCC/C(Cl)=C(\O)S  248 ± 4